Loss of formaldehyde: 6 computed examples (gas phase, no zero-point energy; products apart; closed-shell steps only)

(barrier, reaction energy; kcal/mol)
O=C(O)C(=O)CCO>>C=O.CC(=O)C(=O)O  98 ± 1  +19 ± 1
CCC(C)(N=N)OC>>C=O.CC/C(C)=N/N  43 ± 1  +6 ± 1
C#CC[Si@@]1(CN)N[C@H]1CO>>C#CC[Si]1(CN)CN1.C=O  79 ± 1  +24 ± 1
CN[C@@H]1CON[C@@H]1Cl>>C=O.CN/C=C(/N)Cl  69 ± 1  -8 ± 1
COC1=C(C)CC=C1N>>C=O.CC1=CC(N)=CC1  82 ± 2  +12 ± 1
COCC(=O)C(=O)O>>C=C(O)C(=O)O.C=O  56 ± 1  +10 ± 1